Calculated reactions, lowest barriers found (electronic energies, gas phase; reactants and products apart; machine-learned potential, ±0.03 eV)

CCCC(=O)C/C(=C/N)CS

| product | barrier (eV) | reaction energy (eV) |
|---|---|---|
| C=C(C=N)CC(=O)CCC.S | 1.60 | 0.73 |
| C=C.C=C(O)C/C(=C/N)CS | 2.75 | 1.61 |
| CCC[C@@]1(O)C[C@@]1(C=N)CS | 2.84 | 0.80 |
| CCC[C@@]1(O)C[C@]1(C=N)CS | 3.22 | 0.85 |
| CCC[C@@H]1C/C(=C\S)[C@@H](N)O1 | 3.23 | 0.11 |

NCC(N)=C=S.O/C=C/NS

| product | barrier (eV) | reaction energy (eV) |
|---|---|---|
| NC(=C=S)CNC(O)CNS | 2.14 | -0.87 |
| NCC(=C=S)NC(CO)NS | 2.33 | -1.03 |